Computed reactions and their energies (gas phase, electronic energies; reactants and products apart)

**CC1=CO[C@H](S)[SiH2][C@@H]1C**

| product | reaction energy (kcal/mol) |
|---|---|
| C[C@@H](C=O)[C@@H](C)[SiH2]C=S | 1.4 ± 0.7 |
| C/C(=C/O)C(C)[SiH2]C=S | 6.7 ± 0.7 |
| C[C@H]1[SiH2][C@@H]2OC[C@@]1(C)S2 | -12.1 ± 0.6 |


**CC1=CC1(O)F.NC=C=C=O**

| product | reaction energy (kcal/mol) |
|---|---|
| C=C1[C@H]([C@H](N)C=C=O)[C@]1(O)F | -23.9 ± 0.8 |


**CPCl.O=C(O)C12[CH-][S+]1O2**

| product | reaction energy (kcal/mol) |
|---|---|
| C[PH]1(Cl)OC(C(=O)O)=CS1 | -54.3 ± 0.7 |
| CP(Cl)OC(O)C12[CH-][S+]1O2 | -12.6 ± 0.7 |
| CP(Cl)C(O)(O)C12[CH-][S+]1O2 | -1.0 ± 0.7 |


**C[Si@H](O)C[C@]1(F)CCC=C1N**

| product | reaction energy (kcal/mol) |
|---|---|
| C[Si@H]1C[C@]2(F)CCC[C@]2(N)O1 | -3.4 ± 0.8 |
| C[Si@H](O)C[C@H](F)CCC=C=N | 29.2 ± 0.8 |


**C=CC(Cl)=C=C/C(C)=C\C**

| product | reaction energy (kcal/mol) |
|---|---|
| C=C/C(Cl)=C1/C=C(C)C1C | -8.5 ± 0.7 |
| CC1=CC2=C(Cl)[C@H]2C[C@@H]1C | 10.2 ± 0.7 |


**C=C=C(O)N(CC)CC**

| product | reaction energy (kcal/mol) |
|---|---|
| C=CC(=O)N(CC)CC | -40.3 ± 0.6 |
| C=C=C([O-])[NH+](CC)CC | 15.4 ± 0.6 |
| C=C[C-](O)/[N+](=C\C)CC | 10.7 ± 0.6 |
| CCN(C#CCO)CC | 6.0 ± 0.6 |
| C=C(CC)/C(O)=N/CC | -34.2 ± 0.6 |


**CO/N=C(\CC=O)ON(C)C**

| product | reaction energy (kcal/mol) |
|---|---|
| C=NC.CONC(=O)CC=O | -25.0 ± 0.8 |
| CON(C(=O)CC=O)N(C)C | -25.5 ± 0.8 |
| CO/N=C(\C=C\O)ON(C)C | 4.6 ± 0.8 |
| C.CN(C)O/C(=C\C=O)N=O | 26.9 ± 2.1 |


**CNC(=O)/C(C)=C/OCO**

| product | reaction energy (kcal/mol) |
|---|---|
| C=O.CNC(=O)/C(C)=C/O | 15.8 ± 0.7 |
| C/C=C\OCO.CN=C=O | 24.9 ± 0.7 |


**CCCNC(=C=O)CC**

| product | reaction energy (kcal/mol) |
|---|---|
| CCC1=[NH+]C[C@H](C)[C@@H]1[O-] | 14.5 ± 0.6 |
| CCCNC1(C=O)CC1 | -2.1 ± 0.6 |
| C=CC.CCC(=N)C=O | 5.8 ± 0.6 |
| CC/C=N/CCC.[C-]#[O+] | -12.4 ± 0.6 |
| CC=C=C=O.CCCN | 26.5 ± 0.6 |
| C=NC(=C=O)CC.CC | 16.7 ± 0.6 |


**CCC(=O)OC(C)(C)O**

| product | reaction energy (kcal/mol) |
|---|---|
| CC(C)=O.CCC(=O)O | 9.9 ± 0.4 |
| C=C(C)O.CCC(=O)O | 20.9 ± 0.4 |
| CC.CC(C)=O.O=C=O | 5.5 ± 0.4 |
| CC(C)(O)O.CC=C=O | 40.2 ± 0.4 |


**C=C1CC=C(C)C1(C)F**

| product | reaction energy (kcal/mol) |
|---|---|
| C=C1CC=C(C)C1=C.F | 10.3 ± 0.6 |
| CC1=C[C@H]2C[C@H]2[C@@]1(C)F | 6.1 ± 0.6 |
| C=C1[C@H]2C[C@@]2(C)[C@]1(C)F | 30.4 ± 0.6 |
| C.C=C1C=CC(C)=C1F | 19.4 ± 0.6 |
| CC1=CC=C(C)C1(C)F | -1.5 ± 0.6 |


**C1=CSCCC1.OCCC=C=S**

| product | reaction energy (kcal/mol) |
|---|---|
| OCC/C=C\SC1C=CCCS1 | -22.1 ± 0.8 |
| OCCCC(=S)C1=CCCCS1 | -30.7 ± 0.8 |